Loss of hydrogen chloride, calculated (gas phase, electronic energies; products apart; closed-shell steps only; ±0.03 eV)

(barrier, reaction energy; eV)
CN1C[C@H]1SC(=C=O)[C@@H](O)Cl>>CN1CC1SC(=C=O)C=O.Cl  0.97  0.24
C=C[C@H](C)S[C@](N)(Cl)N=N>>C=CC(C)SC(=N)N=N.Cl  0.99  0.53
CN(O)C(N)OC(C)(C)Cl>>C=C(C)OC(N)N(C)O.Cl  1.39  0.94
NCCC/N=C\Cl>>Cl.[C-]#[N+]CCCN  1.44  0.73
CCC1=C(F)CCOC1Cl>>CCC1=COCC=C1F.Cl  1.67  0.86
CO[C@H]([C@@H](F)CBr)[C@H](O)Cl>>CO[C@@H](C=O)[C@@H](F)CBr.Cl  1.69  0.55
CC(Cl)(CP)CCCON>>C=C(CP)CCCON.Cl  2.13  0.90
[SiH3][C@H]1CC[C@@H](Cl)C1>>Cl.[SiH3]C1CC=CC1  2.46  0.78
C[C@@H](Cl)[C@H](C)OC(=O)O>>C/C=C(/C)OC(=O)O.Cl  2.66  0.84
COC(Cl)C(=O)Cl>>Cl.O=C1COC1Cl  3.14  0.94